Isomers by computed energy, eV (gas phase, no zero-point energy; best shapes found; from a machine-learned potential, ±0.03 eV)

CC(C)C1NC(=O)C=CO1 < CC(C)/C=N/C(=O)CC=O < C=COC(N=C=O)C(C)C < CC(C)/C=N/C(=O)/C=C/O < C[C@@H]1C[C@H]1/N=C(\O)CC=O
0.00, 0.61, 0.69, 0.76, 1.37

CCc1cccc([N+](=O)[O-])c1 < CCc1cccc(ON=O)c1 < CCC1=CC=CC2=[N+]([O-])OC12 < CCC1=CC2=[N+]([O-])OC2C=C1
0.00, 0.09, 2.37, 2.42